Computed barriers and reaction energies (electronic energies, gas phase; closed-shell steps only; from a machine-learned potential, ±0.6 kcal/mol)

reactant: C[C@@:2]1(C=[CH2:1])C[SiH2]C[C@@H:3]1[CH3:4]
product: C/[C:2](=C\[CH3:1])C[SiH2]C[CH:3]=[CH2:4]
bonds: broken C2–C3, C4–H5; formed C1–H5
barrier: 55 kcal/mol
reaction energy: 13 kcal/mol

reactant: C[C@@:2]1(C=[CH2:1])C[SiH2]C[C@@H:3]1[CH3:4]
product: C/[C:2](=C/[CH3:1])C[SiH2]C[CH:3]=[CH2:4]
bonds: broken C2–C3, C4–H5; formed C1–H5
barrier: 57 kcal/mol
reaction energy: 12 kcal/mol

reactant: C[C@H]1C[SiH2:3]C[C@@]1(C)[CH:2]=[CH2:1]
product: C[C@H]1C[Si@@H:3]2C[C@@]1(C)[CH2:2][CH2:1]2
bonds: broken Si3–H4; formed C1–Si3, C2–H4
barrier: 101 kcal/mol
reaction energy: -18 kcal/mol